Lowest calculated barriers found (electronic energies, gas phase; reactants and products apart; ±0.02 eV)

Reactant: C=NC(=S)C(N)(N)O
Product: NC(N)(O)C1=NCS1
Barrier: 0.99 eV
Reaction energy: -0.07 eV

Reactant: C=NC(=S)C(N)(N)O
Product: C=NC(=S)C(=N)N.O
Barrier: 1.82 eV
Reaction energy: 0.19 eV

Reactant: C=NC(=S)C(N)(N)O
Product: C=NC(=S)C(=N)O.N
Barrier: 2.19 eV
Reaction energy: 0.40 eV

---

Reactant: C#N.O=C(Cl)CC(F)(F)F
Product: O=C(CC(F)(F)F)/N=C\Cl
Barrier: 1.67 eV
Reaction energy: -0.30 eV

Reactant: C#N.O=C(Cl)CC(F)(F)F
Product: N=CO/C(Cl)=C/C(F)(F)F
Barrier: 1.86 eV
Reaction energy: 0.62 eV

Reactant: C#N.O=C(Cl)CC(F)(F)F
Product: [C-]#[N+]C(O)(Cl)CC(F)(F)F
Barrier: 2.81 eV
Reaction energy: 0.64 eV

---

Reactant: Cl.N#CCCC(=O)Cl
Product: N#CCCC(O)(Cl)Cl
Barrier: 1.58 eV
Reaction energy: -0.01 eV

Reactant: Cl.N#CCCC(=O)Cl
Product: N=C(Cl)CCC(=O)Cl
Barrier: 1.64 eV
Reaction energy: -0.15 eV

---

Reactant: BOOC(=C)C=C=O
Product: C=C(C=C=O)[O+]1[BH2-]O1
Barrier: 0.80 eV
Reaction energy: 0.65 eV

Reactant: BOOC(=C)C=C=O
Product: BOOC1=CC(=O)C1
Barrier: 1.04 eV
Reaction energy: -0.03 eV